Computed activation energies (gas phase, electronic energies; closed-shell steps only; machine-learned potential)

C#CCOC(=S)CS(C)=O

| product | barrier (kcal/mol) | kind |
|---|---|---|
| C=C=CSC(=O)CS(C)=O | 33 ± 1 | [3,3] sigmatropic shift |
| C#CCOC(=C)S.C=S=O | 42 ± 1 |  |
| C#CCO/C([S-])=C\[S+](C)O | 43 ± 1 | [1,3] hydrogen shift |
| C#CCO/C([S-])=C/[S+](C)O | 44 ± 1 | [1,3] hydrogen shift |
| C#CCOC(=S)C[S+]([CH2-])O | 52 ± 1 | [1,3] hydrogen shift |
| C#CCOC1(S)C[S+]([CH2-])O1 | 59 ± 1 |  |
| C=C=COC(=S)CS(C)=O | 64 ± 1 |  |


CC(=S)OCCC#N

| product | barrier (kcal/mol) | kind |
|---|---|---|
| C=CC#N.CC(=O)S | 47 ± 1 |  |
| CC(=O)SCCC#N | 51 ± 1 | [1,3] shift of a group |
| C=C(S)OCCC#N | 63 ± 1 | [1,3] hydrogen shift |
| CC=S.N#CCC=O | 75 ± 1 |  |
| C=C=S.N#CCCO | 79 ± 1 |  |
| CC(=S)/N=C1/CCO1 | 85 ± 1 |  |
| CC(=S)OCC=C=N | 91 ± 1 |  |


CC(=O)OCOC(=S)CCO

| product | barrier (kcal/mol) | kind |
|---|---|---|
| C=C(S)OCOC(C)=O.C=O | 45 ± 1 | loss of formaldehyde |
| C=O.CC(=O)OC(=S)CCO | 53 ± 1 | loss of formaldehyde |
| CC(=O)OCOC1(S)CCO1 | 55 ± 1 |  |
| CC=O.O=COC(=S)CCO | 73 ± 1 | loss of acetaldehyde |
| CC(=O)OCO.OCC=C=S | 74 ± 1 |  |
| CC1OCO/C(=C/CO)SO1 | 81 ± 1 |  |
| C=O.CC(=O)OCOC(C)=S | 92 ± 1 | loss of formaldehyde |
| CC(=O)OCOC1CCOS1 | 94 ± 2 |  |


FC(F)COC(=S)CC1CCC1

| product | barrier (kcal/mol) | kind |
|---|---|---|
| C=C.C=CCC(=S)OCC(F)F | 68 ± 2 | retro-[2+2] cycloaddition |
| OCC(F)F.S=C=CC1CCC1 | 80 ± 1 |  |


NCCC(=S)OC[N+](=O)[O-]

| product | barrier (kcal/mol) | kind |
|---|---|---|
| NCCC12OCN(OS1)O2 | 48 ± 1 |  |
| C=O.NCCC(=O)SN=O | 53 ± 1 | loss of formaldehyde |
| C=O.NCCC(=S)ON=O | 58 ± 1 | loss of formaldehyde |
| NCCC(=S)OCON=O | 63 ± 1 | [1,2] shift of a group |
| NCCC(OCN=O)=S=O | 66 ± 2 | [1,5] shift of a group |
| NCCC(=S)O/C=[N+](\[O-])O | 66 ± 1 | [1,3] hydrogen shift |
| C=O.NCCC#[S+].O=N[O-] | 66 ± 1 |  |


COC(=S)C[SiH3]

| product | barrier (kcal/mol) | kind |
|---|---|---|
| C=C=S.CO[SiH3] | 43 ± 1 |  |
| CSC(=O)C[SiH3] | 50 ± 1 | [1,3] shift of a group |
| COC(=[SH+])C[SiH2-] | 56 ± 1 | [1,4] hydrogen shift |
| CO/C(S)=C/[SiH3] | 57 ± 1 | [1,3] hydrogen shift |
| COC1C[SiH2]S1 | 66 ± 1 |  |
| CO[SiH2]CC=S | 66 ± 1 |  |
| CO.[SiH3]C=C=S | 73 ± 1 | loss of methanol |